Partners for C=C=CC=O: lowest calculated barriers found (gas phase, electronic energies; relative to separate molecules; from a machine-learned potential, ±0.5 kcal/mol)

cyclopentadiene: C=C1[C@H]2C=C[C@H](C2)[C@H]1C=O, barrier 13.9 kcal/mol, ΔE -36.7 kcal/mol
methanethiol: C=C(/C=C\O)SC, barrier 15.5 kcal/mol, ΔE -30.6 kcal/mol
1-methoxybutadiene: C=C1[C@H](OC)C=CC[C@H]1C=O, barrier 17.2 kcal/mol, ΔE -47.9 kcal/mol
hydroxylamine: C=C(/C=C\O)ON, barrier 18.0 kcal/mol, ΔE -26.4 kcal/mol
hydrogen fluoride: C=C(F)/C=C\O, barrier 19.2 kcal/mol, ΔE -20.3 kcal/mol
silane: C=C/C=C\O[SiH3], barrier 22.7 kcal/mol, ΔE -54.7 kcal/mol